Ring closure (ring of 4), calculated (electronic energies, gas phase; closed-shell steps only)

reaction energy in kcal/mol
- CO/C(=C\N)C(=S)/C=C\F → COC1=C(/C=C\F)SC1N: 6.7 ± 0.7
- C=CC(=C=O)CN(C)C → CN(C)CC1=CCC1=O: 1.0 ± 0.6
- CC1SC=C1C(Br)=C=O → C[C@H]1S[C@H]2C(=O)C(Br)=C21: 12.8 ± 0.6
- C=C(O)C(=S)C(N)(CF)SC → CSC(N)(CF)C1=C(O)CS1: 2.8 ± 0.8
- C=NC(=C)OC(O)CS → OC(CS)OC1=NCC1: -4.5 ± 0.6
- C=CC(Br)=C=C1CC1 → BrC1=CCC1=C1CC1: -3.2 ± 0.6
- C[SiH2]C(=C\C(C)Cl)/N=C/CN → C[SiH2]C1=N[C@H](CN)[C@H]1[C@@H](C)Cl: 4.6 ± 0.8
- C=C(C)C(C)=C=C=O → CC1=C(C)C(=C=O)C1: -1.2 ± 0.4
- C=C1SC(O)CC1=S → OC1CC2=C(CS2)S1: 13.9 ± 0.6
- COC(/C(C)=N/N)=C(\C)NO → COC1=C(C)N(N)C1(C)NO: 17.6 ± 0.8
- C=C(N)C(=O)C=O → NC1=C(C=O)OC1: 24.6 ± 0.5
- C=C(C)C(=N)S → CC1=C(S)NC1: 20.5 ± 0.4